Ring opening, calculated reaction energy (gas phase, electronic energies; from a machine-learned potential)

reaction energy in kJ/mol
- C1=CC=C=C2OCC=12 → C1#CCOC#C/C=C\1: -51 ± 8
- CC1(C)C(=N)C=C1F → CC(C)=C(F)C=C=N: 5 ± 2
- C#C[C@H]1C[C@]12NS2 → C#CC1C/C1=[NH+]/[S-]: 26 ± 2
- ClC#CC#COC1=CCO1 → C=CC(=O)OC#CC#CCl: -173 ± 3
- FC1=CON1Cl → O=C/C(F)=N/Cl: -290 ± 2
- CC1C2=C1CC2 → C=C1C(=C)C1C: -193 ± 1
- ClC1(Cl)CC=N1 → C=CN=C(Cl)Cl: -39 ± 2
- N=C=C1OC(C(=O)Br)S1 → [NH+]#CC(=S)O/C=C(\[O-])Br: 48 ± 9
- C[C@]12SC(Cl)=C1[C@@H]2Cl → CC1=C(C(=S)Cl)C1Cl: -128 ± 2
- O=C=CC1=COC1=S → O=C=CC(=C=S)C=O: -87 ± 2
- CC(C=N)OC1=C(F)CC1 → C=C(F)C(=C)OC(C)C=N: -44 ± 3
- C=C(O)CC1=CCO1 → C=CC(=O)CC(=C)O: -113 ± 1
- C[N+]1=C=CO/C1=N\[O-] → C#CN(C)C(=O)N=O: -58 ± 9
- NC1=CC(O)C=C=C1 → C#C/C=C(N)\C=C\O: -74 ± 2
- CC1=C(C)NOC=N1 → CC(=N)/C(C)=N\C=O: -149 ± 2
- C[C@]12C=C(C(=O)F)[C@H]1C2 → CC1=CC(C(=O)F)=CC1: -198 ± 3
- NC1=C[C@H](N)[C@H]1SCC(=O)Br → N/C=C/C(N)=C/SCC(=O)Br: -54 ± 3